Easiest reactions found, calculated (gas phase, electronic energies; relative to the pair in contact; products in contact)

reaction, barrier, reaction energy (kcal/mol)
C=C/C=C/C(=C)C.[NH4+]>>C=C[CH+]C=C(C)C.N  11.7 ± 0.6  +6.3 ± 0.6
C=C/C=C/C(=C)C.[NH4+]>>C=C(C)[CH+]/C=C\C.N  21.3 ± 0.6  +16.1 ± 0.6
C=C(C)CC#N.C=C[O-]>>C=C(C)[CH-]C#N.C=CO  7.8 ± 0.6  +3.9 ± 0.6
C=C(C)CC#N.C=C[O-]>>C=C(C)[CH-]C#N.CC=O  18.5 ± 0.6  -0.8 ± 0.6
C=C(C)CC#N.C=C[O-]>>C=C([CH-]C#N)CCCO  43.3 ± 0.6  -6.1 ± 0.6
C=C(C)CC#N.C=C[O-]>>C=COCC(=C)C.[C-]#N  44.8 ± 0.6  +18.3 ± 0.6
C=C(C)CC#N.C=C[O-]>>C=COC(=C)C.[CH2-]C#N  53.8 ± 0.6  +33.2 ± 0.6
C=C(C)CC#N.C=C[O-]>>C#CC.C=CO.[CH2-]C#N  63.4 ± 0.6  +55.4 ± 0.6
C=C(C)CC#N.C=C[O-]>>C#CC.C=C[O-].CC#N  70.4 ± 0.6  +31.8 ± 0.6
C=C(C)CC#N.C=C[O-]>>C.C=COC(=C)[CH-]C#N  77.3 ± 0.6  +18.3 ± 0.6
C/C=C/c1cccs1.O=N[O-]>>C/C=C/C([S-])=C/C=C/ON=O  52.0 ± 0.8  +19.3 ± 0.8
C/C=C/c1cccs1.O=N[O-]>>CC=C=C=C/C=C\[S-].O=NO  54.3 ± 0.8  +52.1 ± 0.8
C/C=C/c1cccs1.O=N[O-]>>C#C/C=C([S-])/C=C/C.O=NO  54.4 ± 0.8  +42.5 ± 0.8
C/C=C/c1cccs1.O=N[O-]>>C/C=C/ON=O.[c-]1cccs1  71.7 ± 0.8  +55.6 ± 0.8
C/C=C/c1cccs1.O=N[O-]>>C#CC.O=N[O-].c1ccsc1  92.8 ± 0.8  +32.8 ± 0.8
C/C=C/c1ccco1.[F-]>>CC(F)[CH-]c1ccco1  8.8 ± 0.6  +7.0 ± 0.6
C/C=C\C=O.[C-]#N>>[C-]#[N+]C(C)/C=C\[O-]  13.7 ± 0.5  +3.7 ± 0.5
C/C=C\C=O.[C-]#N>>C/C=C\[CH-]OC#N  55.3 ± 0.5  +33.0 ± 0.5
C=C/C=C/C(C)C.C=[NH2+]>>C=N.C[CH+]/C=C/C(C)C  15.6 ± 0.7  +13.0 ± 0.6
C=C/C=C\C.[CH2-]C#N>>C=C[CH-]C(C)CC#N  7.8 ± 0.6  -5.6 ± 0.6
C=C/C=C\C.[CH2-]C#N>>C=C[CH-]C=C.CC#N  12.7 ± 0.6  -4.8 ± 0.6
C=C/C=C\C.[CH2-]C#N>>C[CH-]/C=C\CCC#N  16.1 ± 0.6  -7.3 ± 0.6
C=C/C=C\C.[CH2-]C#N>>C=[C-]/C=C\C.CC#N  21.2 ± 0.6  +18.4 ± 0.6
C=C/C=C\C.[CH2-]C#N>>C=CC([CH-]C)CC#N  22.5 ± 0.6  +13.5 ± 0.6
C=C/C=C\C.[CH2-]C#N>>[CH2-]C(/C=C\C)CC#N  23.1 ± 0.6  +13.1 ± 0.6
C=C/C=C\C.[CH2-]C#N>>C=C/[C-]=C\C.CC#N  23.1 ± 0.6  +18.6 ± 0.6
C=C/C=C\C.[CH2-]C#N>>CC#N.[CH-]=C/C=C\C  26.7 ± 0.6  +24.0 ± 0.6
C=CC.C[O-]>>C=C[CH2-].CO  5.2 ± 0.2  +1.6 ± 0.2
C=CC.C[O-]>>CCC(C)[O-]  58.5 ± 0.3  -26.8 ± 0.2